Retro-[4+2] cycloaddition, calculated (electronic energies, gas phase; products apart; closed-shell steps only; from a machine-learned potential, ±0.6 kcal/mol)

(barrier, reaction energy; kcal/mol)
C[C@]12C=N[C@H](C1)NC2 → C=N.CC1=CN=CC1: 38.1, 24.8
CC1=CSNCC1=O → C=N.CC(=C=O)C=S: 57.2, 33.5
CCOC1(Cl)C=C=CCO1 → C#CC=C.CCOC(=O)Cl: 32.5, -18.0
COC1CCN=CS1 → C=COC.C=NC=S: 50.5, 43.3
C#COC1=NCC=NO1 → C#COC#N.C=CN=O: 73.6, 55.2
C[C@H]1O[C@H]2O[C@H](O)OC1=C2Br → CC1OC=C(Br)C1=O.O=CO: 1.2, -67.9
C1=C2CCOC1ON2 → C=C1C=CON1.C=O: 15.4, -17.5
CC1ON=C(N)CS1 → C=C(N)N=O.CC=S: 53.9, 44.4
CO[SiH]1CNCN=C1N → C=N.C=N/C(N)=[SiH]/OC: 71.7, 68.7
NC1N=C(N=O)CCN1 → C=C(N=O)/N=C/N.C=N: 50.7, 29.6
CN(N)C1(C)CC=CCS1 → C=CC=C.CC(=S)N(C)N: 46.5, 19.4
C[C@H]1S[C@H]2CO[C@@H](O)C1=N2 → C=O.CC1SC=N/C1=C/O: 16.1, -20.5